Easiest reactions found, calculated (gas phase, no zero-point energy; reactants and products apart)

Reactions of O[C@H]1O[C@H]1C1=CN1
  O=CO/C=C1\CN1   ΔE -203 ± 2 kJ/mol   barrier 92 ± 2 kJ/mol
  OC(O)/C=C1C=N/1   ΔE -132 ± 2 kJ/mol   barrier 148 ± 9 kJ/mol
  O=CC(O)C1=CN1   ΔE -48 ± 2 kJ/mol   barrier 191 ± 2 kJ/mol

Reactions of O[C@H]1CNN[C@H]1Cl
  Cl.OC1C=NNC1   ΔE 30 ± 2 kJ/mol   barrier 89 ± 2 kJ/mol
  Cl.O=C1CNNC1   ΔE 46 ± 2 kJ/mol   barrier 211 ± 2 kJ/mol
  O[C@H]1[CH-]N[NH2+][C@H]1Cl   ΔE 308 ± 2 kJ/mol   barrier 339 ± 2 kJ/mol

Reactions of COC(C)(C)O.ClC1=COCC1
  COC(C)(C)O[C@H]1OCC[C@@H]1Cl   ΔE -93 ± 4 kJ/mol   barrier 187 ± 4 kJ/mol
  COC(C)(C)OC1(Cl)CCOC1   ΔE -61 ± 4 kJ/mol   barrier 243 ± 4 kJ/mol